Computed reactions and their energies (electronic energies, gas phase; reactants and products apart; ±0.6 kcal/mol)

**CSC(O)(S)CCN**

| product | reaction energy (kcal/mol) | kind |
|---|---|---|
| CS.NCCC(O)=S | 8.9 | loss of methanethiol |
| CSC(=O)CCN.S | 0.6 | loss of hydrogen sulfide |
| CSC(=S)CCN.O | 3.7 | loss of water |
| CS.NCCC(=O)S | 5.5 | loss of methanethiol |
| CC(O)(CCN)SS | -8.4 |  |
| CS.NC/C=C(/O)S | 24.9 | loss of methanethiol |

**C=C/C=C1/CS1.NC1(CF)CO1**

| product | reaction energy (kcal/mol) | kind |
|---|---|---|
| N[C@@]1([C@@H](F)C/C=C\[C@@H]2CS2)CO1 | -30.5 | addition |